Hydrogen shift, calculated (electronic energies, gas phase; closed-shell steps only; machine-learned potential, ±3 kJ/mol)

barrier, reaction energy in kJ/mol
- CS(=O)Cc1ccc(Cl)cc1 → CS(=O)/C=C1/C=CC(Cl)=CC1: 399, 138
- NC(=O)Nc1ccc(N)cc1 → N=C1C=CC(NC(N)=O)=CC1: 344, 115
- C[C@@H]1C=NN[C@]1(C)C#CF → CC1=C[N-][NH2+]C1(C)C#CF: 246, 159
- NC(=O)Nc1ccc(Cl)cc1 → NC(=O)/N=C1\C=CC(Cl)=CC1: 332, 123
- O=C(O)CNC(=O)Nc1ccc(Cl)cc1 → O=C(O)CNC(=O)/N=C1\C=CC(Cl)=CC1: 342, 122
- NC(=O)Nc1ccc(N)cc1 → NC(=O)/N=C1\C=CC(N)=CC1: 336, 121